Computed reactions, easiest found (electronic energies, gas phase; reactants and products apart; from a machine-learned potential)

{
  "reactant": "C=P.S/C=C\\CCl",
  "reactions_kcal_mol": [
    {
      "product": "CPC(C=S)CCl",
      "barrier": 7.6,
      "reaction_energy": -31.6,
      "error": 0.5,
      "type": "addition"
    },
    {
      "product": "PCC(C=S)CCl",
      "barrier": 15.5,
      "reaction_energy": -24.4,
      "error": 0.5,
      "type": "addition"
    },
    {
      "product": "CPC(S)/C=C/Cl",
      "barrier": 18.6,
      "reaction_energy": -28.2,
      "error": 0.5,
      "type": "addition"
    },
    {
      "product": "PCC(S)/C=C/Cl",
      "barrier": 25.0,
      "reaction_energy": -22.9,
      "error": 0.5,
      "type": "addition"
    },
    {
      "product": "CPS/C=C\\CCl",
      "barrier": 29.6,
      "reaction_energy": -39.8,
      "error": 0.5,
      "type": "addition"
    }
  ]
}

{
  "reactant": "C=P.FC(F)(F)c1ccc(/C=C\\CCl)cc1",
  "reactions_kcal_mol": [
    {
      "product": "FC(F)(F)C1=C[C@H]2CP[C@H](CCl)C=C2C=C1",
      "barrier": 15.1,
      "reaction_energy": -19.2,
      "error": 1.1,
      "type": "[4+2] cycloaddition"
    }
  ]
}

{
  "reactant": "C=CCCl.P",
  "reactions_kcal_mol": [
    {
      "product": "CC(P)CCl",
      "barrier": 44.6,
      "reaction_energy": -27.3,
      "error": 0.3,
      "type": "addition"
    },
    {
      "product": "PCCCCl",
      "barrier": 47.6,
      "reaction_energy": -26.4,
      "error": 0.4,
      "type": "addition"
    },
    {
      "product": "C=CC[PH3]Cl",
      "barrier": 56.2,
      "reaction_energy": -2.0,
      "error": 0.4
    },
    {
      "product": "C=CCP.Cl",
      "barrier": 67.3,
      "reaction_energy": -7.8,
      "error": 2.1
    }
  ]
}

{
  "reactant": "COC(=O)/C=C/CCl.P",
  "reactions_kcal_mol": [
    {
      "product": "COC(=O)CC(P)CCl",
      "barrier": 41.4,
      "reaction_energy": -24.5,
      "error": 0.6,
      "type": "addition"
    },
    {
      "product": "CO.O=C(P)/C=C/CCl",
      "barrier": 62.9,
      "reaction_energy": 15.7,
      "error": 0.7
    }
  ]
}